Calculated reactions, lowest barriers found (gas phase, no zero-point energy; products apart; from a machine-learned potential, ±2 kJ/mol)

product, reaction energy, barrier (kJ/mol)

Start: CCC#CC(O)CS
CCC1C=C(O)CS1	-142	218
CCC#C/C=C/S.O	37	286
CCC(O)=C=CCS	-7	288
CC=C=C=CCS.O	81	306
CC/C=C1/OC1CS	24	312
C#CCC.O=CCS	68	353
CCC#CC=O.CS	66	389